Lowest calculated barriers found (gas phase, no zero-point energy; products apart)

# NC(S)C/C(S)=C\S

| product | barrier (kcal/mol) | reaction energy (kcal/mol) |
|---|---|---|
| [NH3+]C([S-])C/C(S)=C\S | 30.5 ± 0.6 | 17.0 ± 0.6 |
| C=C(S)CS.NC=S | 39.9 ± 0.6 | 9.1 ± 0.6 |
| N=CC/C(S)=C\S.S | 45.9 ± 0.6 | 17.2 ± 0.6 |
| NC(S)CC(=S)CS | 53.2 ± 0.6 | 0.1 ± 0.6 |
| C=C(S)CS.N=CS | 54.2 ± 0.6 | 20.2 ± 0.6 |
| C/C(S)=C\S.NC=S | 71.5 ± 0.6 | 8.5 ± 0.6 |
| CC(N)S.S=C=CS | 82.2 ± 0.6 | 27.4 ± 0.6 |

* * *

# CC[C@H]1CC([C@@H](F)OC)=N1

| product | barrier (kcal/mol) | reaction energy (kcal/mol) |
|---|---|---|
| C=C(/N=C/CC)C(F)OC | 37.4 ± 0.7 | -4.3 ± 0.7 |
| C=C(/N=C\CC)C(F)OC | 42.8 ± 0.7 | -2.6 ± 0.7 |
| C=CCC.COC(F)C#N | 57.6 ± 2.1 | 9.0 ± 0.7 |

* * *

# CNC1=C(C)N1C

| product | barrier (kcal/mol) | reaction energy (kcal/mol) |
|---|---|---|
| [CH2-][N+]1=C(NC)C1C | 48.8 ± 0.6 | 8.6 ± 0.5 |
| C=C1/C(=N/C)N1C.[H][H] | 63.3 ± 0.5 | 12.3 ± 0.5 |

* * *

# CCOC(CC)N=O

| product | barrier (kcal/mol) | reaction energy (kcal/mol) |
|---|---|---|
| CC/C=N\O.CC=O | 45.1 ± 0.6 | -7.8 ± 0.6 |
| C=C.CCO/C=N\O | 49.8 ± 0.6 | 13.0 ± 0.6 |
| CCO/C(CC)=N/O | 62.7 ± 0.6 | -22.1 ± 0.6 |
| C=C.CCC(O)N=O | 70.3 ± 0.6 | 15.6 ± 0.6 |